Isomers, calculated energies in kcal/mol (gas phase, electronic energies; best shapes found; ±0.6 kcal/mol)

isomer,energy
CC(C)C1=CNNC1,0.0
CC(C)C1C=[NH+][N-]C1,11.9
CC(C)C1=C[N-][NH2+]C1,27.6
CC(C)C1=C[NH2+]N[CH-]1,56.7

isomer,energy
CC(=O)CC1C(C)=C1C(C)C,0.0
CC(=O)CC1(C(C)C)C=C1C,3.6
C=C(C)OC1(C)C=C1C(C)C,17.1

isomer,energy
CC(N)([O-])Cc1ccco1,0.0
CC(N)(O)[CH-]c1ccco1,11.6
CC(N)(O)Cc1[c-]cco1,14.1
[CH2-]C(N)(O)Cc1ccco1,30.3
C[C@]1(N)CC2=C[CH-][C@@H](O2)O1,45.4

isomer,energy
C/C=C(/C)C(=O)NO,0.0
C=C/C(C)=C(\O)NO,20.3
C=C/C(C)=C(\[O-])[NH2+]O,33.5

isomer,energy
CC1(F)COC1=O,0.0
CC1(F)OCC1=O,13.3
C[C@]1(F)O[C@H]1C=O,18.6
CC(=O)C1(F)CO1,19.3
C[C@]1(F)O[C@]12CO2,45.4

isomer,energy
CC[Si]1(BCO)CO1,0.0
CC[Si@H]1BCO[C@H]1O,3.7
CC[SiH](BCO)C=O,8.7
CC/[Si](BCO)=C/O,26.1

isomer,energy
C[C@H]1C(=O)NC[C@@H]1ON,0.0
CCC(CN=C=O)ON,10.8
C[C@H]1C(O)=NC[C@@H]1ON,11.9

isomer,energy
C=C(CN)OC#CC(=O)CC,0.0
C=C/C(O)=C/[C]OC(=C)CN,14.5
C=CC(O)C#COC(=C)CN,19.2
C=C/C(O)=C\[C]OC(=C)CN,20.8

isomer,energy
N=C(Cl)NC(O)CS,0.0
N/C(Cl)=N/C(O)CS,4.2
N/C(Cl)=N/C(S)CO,8.3

isomer,energy
C/C=C(\C)N(C)CC,0.0
CCN(C)C1(C)CC1,8.8
CC[NH+](C)C1(C)[CH-]C1,74.0